Calculated reactions, lowest barriers found (gas phase, electronic energies; reactants and products apart)

Reactant: Br[C@@]12ONC[C@@H](O1)S2
Product: O=C(Br)ONCC=S
Reaction energy: -19.1 ± 0.6 kcal/mol
Barrier: 21.2 ± 0.6 kcal/mol

Reactant: Br[C@@]12ONC[C@@H](O1)S2
Product: O=CCNOC(=S)Br
Reaction energy: -9.9 ± 0.6 kcal/mol
Barrier: 31.6 ± 0.6 kcal/mol

Reactant: Br[C@@]12ONC[C@@H](O1)S2
Product: BrS[C@]12ONC[C@H]1O2
Reaction energy: -0.5 ± 0.6 kcal/mol
Barrier: 59.1 ± 0.6 kcal/mol

Reactant: C=CC(F)(Cl)P1CCO1
Product: C=CC1(F)OCCP1Cl
Reaction energy: -25.3 ± 0.7 kcal/mol
Barrier: 34.4 ± 0.6 kcal/mol

Reactant: C=CC(F)(Cl)P1CCO1
Product: C=C.C=CC(F)(Cl)P=O
Reaction energy: 16.5 ± 0.6 kcal/mol
Barrier: 41.0 ± 0.6 kcal/mol

Reactant: C=CC(F)(Cl)P1CCO1
Product: C=CC1(Cl)OCCP1F
Reaction energy: -28.4 ± 0.6 kcal/mol
Barrier: 44.5 ± 0.7 kcal/mol

Reactant: C=CC(F)(Cl)P1CCO1
Product: C=CC(F)(Cl)P=C.C=O
Reaction energy: 35.8 ± 0.6 kcal/mol
Barrier: 65.7 ± 0.6 kcal/mol

Reactant: C1=NO[C@@H]2[SiH2][C@H]12
Product: C1=CC2[SiH2][O+]2[N-]1
Reaction energy: 31.1 ± 0.4 kcal/mol
Barrier: 35.8 ± 0.6 kcal/mol

Reactant: C1=NO[C@@H]2[SiH2][C@H]12
Product: C1=C[SiH2]ON=C1
Reaction energy: -45.6 ± 0.4 kcal/mol
Barrier: 52.2 ± 2.0 kcal/mol

Reactant: O=CP1COCN1
Product: C=O.C=[NH+]/P=C\[O-]
Reaction energy: 36.7 ± 0.5 kcal/mol
Barrier: 36.4 ± 0.5 kcal/mol

Reactant: O=CP1COCN1
Product: N=COC/P=C\O
Reaction energy: 14.7 ± 0.5 kcal/mol
Barrier: 50.0 ± 0.5 kcal/mol

Reactant: O=CP1COCN1
Product: C1NP2OC2CO1
Reaction energy: -6.0 ± 0.5 kcal/mol
Barrier: 53.8 ± 0.5 kcal/mol

Reactant: O=CP1COCN1
Product: OC1N2COCP12
Reaction energy: 16.8 ± 0.5 kcal/mol
Barrier: 59.7 ± 0.5 kcal/mol

Reactant: O=CP1COCN1
Product: C=NP(C=O)CO
Reaction energy: 13.0 ± 0.5 kcal/mol
Barrier: 65.8 ± 0.5 kcal/mol

Reactant: CC[C@@](C)(Cl)[C@@H]1NS1
Product: CCC(C)(Cl)/C=[NH+]/[S-]
Reaction energy: -0.2 ± 0.6 kcal/mol
Barrier: 37.4 ± 2.1 kcal/mol

Reactant: CC[C@@](C)(Cl)[C@@H]1NS1
Product: CCC(C)(Cl)C(=N)S
Reaction energy: -19.2 ± 0.6 kcal/mol
Barrier: 47.8 ± 2.1 kcal/mol

Reactant: CC[C@@](C)(Cl)[C@@H]1NS1
Product: C/C=C(\C)C1NS1.Cl
Reaction energy: 19.5 ± 0.6 kcal/mol
Barrier: 53.8 ± 0.6 kcal/mol

Reactant: CC[C@@](C)(Cl)[C@@H]1NS1
Product: CCC(C)(Cl)/C=N/S
Reaction energy: -6.1 ± 0.6 kcal/mol
Barrier: 61.5 ± 0.6 kcal/mol

Reactant: CC[C@@](C)(Cl)[C@@H]1NS1
Product: C=C(CC)C1NS1.Cl
Reaction energy: 21.4 ± 0.6 kcal/mol
Barrier: 61.6 ± 0.6 kcal/mol

Reactant: C/C(S)=C/Cl.P[C@@H]1C[C@@]12CO2
Product: C/C(=C/Cl)S[C@@]1(CO)C[C@H]1P
Reaction energy: -42.3 ± 0.8 kcal/mol
Barrier: 43.7 ± 2.1 kcal/mol